Substitution at carbon, calculated (electronic energies, gas phase; relative to the pair in contact; products in contact; closed-shell steps only; from a machine-learned potential, ±0.5 kcal/mol)

(reaction energy, barrier; kcal/mol)
C#CSC.C[S-]>>C#C[S-].CSC  -22  13
C#CCF.[Cl-]>>C#CCCl.[F-]  21  30
C#COC(F)(F)F.[Br-]>>C#CBr.[O-]C(F)(F)F  8  33
C#COc1ccccc1.C=[O+]C>>C#C[O+](C)c1ccccc1.C=O  18  55
C#CCO.C=C[O-]>>C=COCO.[C-]#C  22  63
C#Cc1ccc(OC)cc1.[Cl-]>>COc1ccc(Cl)cc1.[C-]#C  53  86